Reactions found by calculation (gas phase, electronic energies; products apart; closed-shell steps only; machine-learned potential, ±0.6 kcal/mol)

CC[C@H:1]1[CH2:2][O:3][C@@H:4]1F>>CC[CH:1]=[CH2:2].F[CH:4]=[O:3]
broken C1–C4, C2–O3
reaction energy 0 kcal/mol, barrier 58 kcal/mol

CC[C@H:1]1CO[C@@H:2]1[F:3]>>CC[C:1]1=[CH:2]OC1.[FH:3]
broken C1–H4, C2–F3; formed F3–H4
reaction energy 26 kcal/mol, barrier 61 kcal/mol

CC[C@H:1]1[CH2:2][O:3][C@@H:4]1F>>CC/[CH:1]=[CH:4]/F.[CH2:2]=[O:3]
broken C1–C2, O3–C4
reaction energy 20 kcal/mol, barrier 72 kcal/mol

CC[C@H:1]1C[O:2][C@@H:3]1F>>CC/[C:1](C[OH:2])=[CH:3]\F
broken C1–H4, O2–C3; formed O2–H4
reaction energy -1 kcal/mol, barrier 91 kcal/mol

CC[C@H](CO)[C@@H:1](C)[CH2:2][Cl:3]>>CCC(CO)[C:1](C)=[CH2:2].[ClH:3]
broken C1–H4, C2–Cl3; formed Cl3–H4
reaction energy 15 kcal/mol, barrier 53 kcal/mol

CC[C@@H:1]([C@@H](C)CCl)[CH2:2][OH:3]>>CC[C:1](C(C)CCl)=[CH2:2].[OH2:3]
broken C1–H4, C2–O3; formed O3–H4
reaction energy 9 kcal/mol, barrier 72 kcal/mol

CC[C@H:1](CO)[C@@H:2](C)[CH2:3][Cl:4]>>CC[C@H:1](CO)[CH2:3][C@@H:2](C)[Cl:4]
broken C1–C2, C3–Cl4; formed C1–C3, C2–Cl4
reaction energy -1 kcal/mol, barrier 75 kcal/mol

CC[C@@H:1]([C@@H](C)CCl)[CH2:2][OH:3]>>CC[CH2:1]C(C)CCl.[CH2:2]=[O:3]
broken C1–C2, O3–H4; formed C1–H4
reaction energy 17 kcal/mol, barrier 94 kcal/mol